Computed reactions and their energies (gas phase, electronic energies; reactants and products apart)

reaction, reaction energy (kcal/mol)
CS(=O)(=O)COCOCN>>C=N.CS(=O)(=O)COCO,15.8 ± 0.7
CS(=O)(=O)COCOCN>>COCN.CS(=O)(=O)C=O,17.1 ± 0.7
CS(=O)(=O)COCOCN>>C=S(=O)(O)COCOCN,45.8 ± 0.7
CS(=O)(=O)COCOCN>>CS(=O)(O)=COCOCN,53.7 ± 0.7
CS(=O)(=O)COCOCN>>C=O.CS(=O)(=O)COCN,16.3 ± 0.7
CS(=O)(=O)COCOCN>>CS1(=O)(O)COC1OCN,56.2 ± 0.7
CS(=O)(=O)COCOCN>>CS1(=O)(OCOCN)CO1,57.6 ± 0.7
COCOCC(=O)O.F>>COCOCC(=O)F.O,4.6 ± 0.6
COCOCC(=O)O.F>>CO.O=C(O)COCF,1.6 ± 0.6
COCOCC(=O)O.F>>CF.O=C(O)COCO,0.6 ± 0.6
CC/C(C=C1CNC1)=N\C>>CC/C(=C/C1=CNC1)NC,0.5 ± 0.7
CC/C(C=C1CNC1)=N\C>>CCC1=C[C@H]2CN[C@H]2N1C,-16.3 ± 0.7
CC/C(C=C1CNC1)=N\C>>CC/C(=C/C1C=[NH+]C1)[N-]C,54.1 ± 2.1
CC/C(C=C1CNC1)=N\C>>CC/C(C#CCNC)=N\C,9.2 ± 0.7
COCOCC=O.c1ccncc1>>COCOC[C@H]1O[C@@H]2C=C[C@H]1C=N2,13.6 ± 0.9